Computed reactions and their energies (electronic energies, gas phase; relative to separate molecules; ±1.1 kcal/mol)

# C=CO.COC(=O)/C=C/c1ccc(Cl)cc1

| product | reaction energy (kcal/mol) | kind |
|---|---|---|
| COC(=O)[C@H]1C=C2C=CC(Cl)=C[C@H]2[C@H](O)C1 | -9 | [4+2] cycloaddition |
| C=C(O)C(/C=C(\O)OC)c1ccc(Cl)cc1 | +3 | addition |